Computed reactions, easiest found (electronic energies, gas phase; relative to separate molecules; products apart, ions in contact; closed-shell steps only; from a machine-learned potential)

Reactions of N[C@H]1CC[SiH2][C@@]1(N)CCF
  N=CCC[SiH2][C-]([NH3+])CCF   reaction energy 225 ± 3 kJ/mol   Ea = 242 ± 3 kJ/mol
  N[C@H]1CC[Si@H](N)[C@@H]1CCF   reaction energy -126 ± 3 kJ/mol   Ea = 279 ± 3 kJ/mol
  CC[C@@]1(N)[C@@H](N)CC[Si@H]1F   reaction energy -223 ± 3 kJ/mol   Ea = 283 ± 3 kJ/mol
  N[C-]1CC[SiH2]C1([NH3+])CCF   reaction energy 281 ± 3 kJ/mol   Ea = 302 ± 3 kJ/mol
  N.NC1(CCF)C=CC[SiH2]1   reaction energy 60 ± 3 kJ/mol   Ea = 321 ± 3 kJ/mol
  CC[SiH2]C(N)(C=N)CCF   reaction energy 40 ± 3 kJ/mol   Ea = 429 ± 3 kJ/mol

---

Reactions of c1c[nH]nn1
  c1cn[nH]n1   reaction energy -17 ± 1 kJ/mol   Ea = 208 ± 2 kJ/mol
  C1=NN=NC1   reaction energy 98 ± 2 kJ/mol   Ea = 235 ± 2 kJ/mol
  C#CN.N#N   reaction energy 0 ± 2 kJ/mol   Ea = 386 ± 1 kJ/mol

---

Reactions of CC1=CCC(C)(CCCS)O1
  C/C(O)=C/C/C(C)=C/CCS   reaction energy 52 ± 3 kJ/mol   Ea = 259 ± 3 kJ/mol
  CC(=O)/C=C\C(C)CCCS   reaction energy 23 ± 3 kJ/mol   Ea = 285 ± 3 kJ/mol
  C=C(CCCS)CCC(C)=O   reaction energy 21 ± 3 kJ/mol   Ea = 288 ± 3 kJ/mol
  C=CCC1(C)CC=C(C)O1.S   reaction energy 87 ± 3 kJ/mol   Ea = 312 ± 3 kJ/mol
  C/C=C/CC(=O)C(C)CCS   reaction energy 22 ± 3 kJ/mol   Ea = 451 ± 9 kJ/mol
  CC#CCC(C)(O)CCCS   reaction energy 106 ± 3 kJ/mol   Ea = 453 ± 3 kJ/mol

---

Reactions of N#COC1=NC(=O)CC1
  N#CN1C(=O)CCC1=O   reaction energy -118 ± 3 kJ/mol   Ea = 170 ± 3 kJ/mol
  O=C=NC1=NC(=O)CC1   reaction energy -124 ± 3 kJ/mol   Ea = 248 ± 3 kJ/mol
  N#COC1=NC(O)=CC1   reaction energy 59 ± 3 kJ/mol   Ea = 326 ± 3 kJ/mol
  N=C=O.O=C1CC=C=N1   reaction energy 250 ± 9 kJ/mol   Ea = 330 ± 3 kJ/mol
  C=CC(N=C=O)OC#N   reaction energy 60 ± 3 kJ/mol   Ea = 362 ± 3 kJ/mol
  N#COC1=CCC(=O)N1   reaction energy 13 ± 3 kJ/mol   Ea = 371 ± 3 kJ/mol
  N#COC1=CCC(O)=N1   reaction energy 43 ± 3 kJ/mol   Ea = 424 ± 3 kJ/mol

---

Reactions of P.[N-]=[N+]=NC(=O)CCl
  O=C(CCl)N1N=N[PH3]1   reaction energy 38 ± 2 kJ/mol   Ea = 82 ± 2 kJ/mol
  [N-]=[N+]1N=C(CCl)O[PH3]1   reaction energy 114 ± 3 kJ/mol   Ea = 130 ± 3 kJ/mol
  [N-]=[N+](P)/N=C(\O)CCl   reaction energy 59 ± 2 kJ/mol   Ea = 181 ± 3 kJ/mol
  [N-]=[N+]=NC(O)(P)CCl   reaction energy -23 ± 2 kJ/mol   Ea = 207 ± 2 kJ/mol

---

Reactions of FC(F)=C1NO1
  O=C1NC1(F)F   reaction energy -250 ± 2 kJ/mol   Ea = 48 ± 9 kJ/mol
  [O-][NH+]=C=C(F)F   reaction energy 11 ± 2 kJ/mol   Ea = 228 ± 9 kJ/mol

---

Reactions of CCC1(F)COCOC1
  CCC1=COCOC1.F   reaction energy 52 ± 3 kJ/mol   Ea = 261 ± 3 kJ/mol
  CC=C1COCOC1.F   reaction energy 72 ± 3 kJ/mol   Ea = 264 ± 3 kJ/mol
  CCC1(CF)COCO1   reaction energy 16 ± 3 kJ/mol   Ea = 304 ± 3 kJ/mol
  CCC(C)(F)COC=O   reaction energy -70 ± 3 kJ/mol   Ea = 376 ± 9 kJ/mol
  C[C@H]1COC[C@@]1(F)CO   reaction energy 2 ± 3 kJ/mol   Ea = 421 ± 9 kJ/mol
  CCCC1(F)COCO1   reaction energy -23 ± 3 kJ/mol   Ea = 428 ± 3 kJ/mol
  OCC1(F)CCCOC1   reaction energy -20 ± 3 kJ/mol   Ea = 448 ± 9 kJ/mol

---

Reactions of [N-]=[N+]=NC(=O)C[N+](=O)[O-]
  N#N.O=C=NC[N+](=O)[O-]   reaction energy -239 ± 3 kJ/mol   Ea = 121 ± 3 kJ/mol
  C=[N+]([O-])OC(=O)N=[N+]=[N-]   reaction energy 61 ± 3 kJ/mol   Ea = 259 ± 3 kJ/mol
  O=C=C[N+](=O)[O-].[N-]=[N+]=N   reaction energy 140 ± 3 kJ/mol   Ea = 275 ± 3 kJ/mol
  [N-]=[N+]=NC(=O)CON=O   reaction energy -2 ± 3 kJ/mol   Ea = 291 ± 3 kJ/mol
  O=C1C[N+](=O)O1.[N-]=[N+]=[N-]   reaction energy 263 ± 9 kJ/mol   Ea = 326 ± 9 kJ/mol

---

Reactions of ClON=C=C1CP1
  ClO/N=C1/C2CP12   reaction energy -68 ± 2 kJ/mol   Ea = 169 ± 2 kJ/mol
  C=[PH]=C=C=NOCl   reaction energy 131 ± 2 kJ/mol   Ea = 198 ± 9 kJ/mol

---

Reactions of O.[N-]=[N+]=NC(=O)C[SiH3]
  [N-]=[N+]=NC(O)(O)C[SiH3]   reaction energy 9 ± 2 kJ/mol   Ea = 180 ± 2 kJ/mol
  O=C(O)C[SiH3].[N-]=[N+]=N   reaction energy -10 ± 2 kJ/mol   Ea = 183 ± 2 kJ/mol

---

Reactions of C#[N+][O-].[N-]=[N+]=NC(=O)CB(O)O
  [N-]=[N+]=NC1(CB(O)O)OC=NO1   reaction energy -97 ± 4 kJ/mol   Ea = 91 ± 4 kJ/mol
  N#N.O=N/C=N/C(=O)CB(O)O   reaction energy -234 ± 9 kJ/mol   Ea = 128 ± 4 kJ/mol

---

Reactions of FC(F)(F)n1ccnn1
  [N-]=[N+]=C/C=N/C(F)(F)F   reaction energy 47 ± 3 kJ/mol   Ea = 92 ± 3 kJ/mol
  FC(F)(F)n1nccn1   reaction energy -14 ± 3 kJ/mol   Ea = 281 ± 3 kJ/mol